Lowest calculated barriers found (gas phase, no zero-point energy; reactants and products apart; closed-shell steps only; from a machine-learned potential)

Start: CC1C=C(O)N1C(Cl)=C=O
→ C/C=C/C(O)=N/C(Cl)=C=O: energy change -26 ± 1 kcal/mol   barrier 22 ± 1 kcal/mol  (ring opening)
→ CC(C=C=O)/N=C(\Cl)C=O: energy change -31 ± 1 kcal/mol   barrier 28 ± 2 kcal/mol
→ CC(C=C=O)/N=C\Cl.[C-]#[O+]: energy change -30 ± 1 kcal/mol   barrier 42 ± 1 kcal/mol  (loss of carbon monoxide)
→ C[C@@H]1[C@H]2C(=O)[C@@H](Cl)N1C2=O: energy change -29 ± 1 kcal/mol   barrier 49 ± 1 kcal/mol
→ C[C@@H]1N=C(O)[C@H]1OC#CCl: energy change 23 ± 1 kcal/mol   barrier 57 ± 1 kcal/mol  ([3,3] sigmatropic shift)
→ CC(C=C=O)NC(Cl)=C=O: energy change -14 ± 1 kcal/mol   barrier 58 ± 1 kcal/mol
→ CC1CC(=O)N1C(Cl)=C=O: energy change -32 ± 1 kcal/mol   barrier 59 ± 1 kcal/mol  ([1,3] hydrogen shift)
→ CC1C=C2OC(O)=C(Cl)N21: energy change 6 ± 1 kcal/mol   barrier 65 ± 1 kcal/mol

Start: O=NO[C@@H]1CCC[C@@H]1Br
→ N=O.O=C1CCCC1Br: energy change 8 ± 1 kcal/mol   barrier 39 ± 1 kcal/mol

Start: CC1CCC(=O)S1
→ CC(S)CC=C=O: energy change 32 ± 1 kcal/mol   barrier 69 ± 1 kcal/mol
→ C=CCCC(O)=S: energy change 25 ± 1 kcal/mol   barrier 72 ± 1 kcal/mol
→ C=CCCC(=O)S: energy change 23 ± 1 kcal/mol   barrier 72 ± 1 kcal/mol
→ CC(=S)CCC=O: energy change 26 ± 1 kcal/mol   barrier 75 ± 1 kcal/mol
→ CC1CC=C(O)S1: energy change 21 ± 1 kcal/mol   barrier 76 ± 1 kcal/mol  ([1,3] hydrogen shift)

Start: C=C(N)C(C)(NC)C1=CS1
→ CNC1(C)C(=[NH2+])CC=C1[S-]: energy change -30 ± 1 kcal/mol   barrier 23 ± 1 kcal/mol  ([1,5] shift of a group)
→ C=C(N)C(C)(C=C=S)NC: energy change -28 ± 1 kcal/mol   barrier 32 ± 1 kcal/mol
→ C=C1SCC(=N)C1(C)NC: energy change -48 ± 1 kcal/mol   barrier 41 ± 2 kcal/mol
→ C=C([NH-])C(C)(NC)C1=[S+]C1: energy change 27 ± 2 kcal/mol   barrier 46 ± 2 kcal/mol  ([1,5] hydrogen shift)
→ C/C(N)=C(/C)C1=CS1.C=N: energy change 8 ± 1 kcal/mol   barrier 52 ± 1 kcal/mol

Start: CC[C@@H]1SC=C(F)[C@@H]1C
→ CCC1[SH+]C=C(F)[C-]1C: energy change 51 ± 1 kcal/mol   barrier 62 ± 1 kcal/mol  (hydrogen shift)
→ CC[C@H]1[C@@H](C)[C@]1(F)C=S: energy change 21 ± 1 kcal/mol   barrier 64 ± 2 kcal/mol  ([1,3] shift of a group)
→ CCC/C(C)=C(/F)C=S: energy change 12 ± 1 kcal/mol   barrier 70 ± 1 kcal/mol
→ CC/C=C(\C)C(F)C=S: energy change 18 ± 1 kcal/mol   barrier 78 ± 1 kcal/mol
→ C/C=C(\F)CS/C=C/C: energy change 16 ± 1 kcal/mol   barrier 78 ± 2 kcal/mol
→ CCC1SC=C=C1C.F: energy change 62 ± 1 kcal/mol   barrier 105 ± 1 kcal/mol  (loss of hydrogen fluoride)

Start: CC1(C(=O)Cl)CS1
→ C=[S+]/C(C)=C(\[O-])Cl: energy change 28 ± 1 kcal/mol   barrier 50 ± 1 kcal/mol  (ring opening)
→ CC1(CCl)SC1=O: energy change 9 ± 1 kcal/mol   barrier 51 ± 1 kcal/mol
→ C/C(=C/S)C(=O)Cl: energy change -1 ± 1 kcal/mol   barrier 53 ± 2 kcal/mol
→ C=C(CS)C(=O)Cl: energy change 3 ± 1 kcal/mol   barrier 61 ± 2 kcal/mol
→ CC1(Cl)SCC1=O: energy change 5 ± 1 kcal/mol   barrier 75 ± 1 kcal/mol
→ O=C(Cl)C1CSC1: energy change 3 ± 1 kcal/mol   barrier 81 ± 2 kcal/mol

Start: C/C=N\C.OC1=C(F)NN1F
→ CNC(C)F.O=C1N2NC12F: energy change -38 ± 1 kcal/mol   barrier -3 ± 1 kcal/mol

Start: CC1(F)C=N[CH-][NH+]=[SiH]1
→ CC1(F)CN=C[NH+]=[Si-]1: energy change -14 ± 1 kcal/mol   barrier 8 ± 1 kcal/mol  (hydrogen shift)
→ CC1=CN=CN[SiH]1F: energy change -88 ± 1 kcal/mol   barrier 20 ± 1 kcal/mol  ([1,2] shift of a group)
→ CC1(F)C=NC=N[SiH2]1: energy change -12 ± 1 kcal/mol   barrier 45 ± 1 kcal/mol  ([1,2] hydrogen shift)

Start: CCNC(O)(CC)NN
→ CCN/C(CC)=N\N.O: energy change 4 ± 1 kcal/mol   barrier 33 ± 1 kcal/mol  (loss of water)
→ CCC(=O)NN.CCN: energy change -3 ± 1 kcal/mol   barrier 35 ± 1 kcal/mol
→ CC/N=C(\CC)NN.O: energy change 5 ± 1 kcal/mol   barrier 39 ± 1 kcal/mol  (loss of water)
→ CCNC(=O)CC.NN: energy change -2 ± 1 kcal/mol   barrier 39 ± 1 kcal/mol
→ CC/N=C(/CC)NN.O: energy change 13 ± 1 kcal/mol   barrier 39 ± 1 kcal/mol  (loss of water)
→ CC[NH2+]C(O)(CC)[N-]N: energy change 45 ± 1 kcal/mol   barrier 52 ± 1 kcal/mol  ([1,3] hydrogen shift)
→ CC.CCNC(=O)NN: energy change -11 ± 1 kcal/mol   barrier 76 ± 1 kcal/mol  (loss of ethane)

Start: C[C@@]12C[C@@H]1C2=S.Nc1ncn(O)n1
→ C[C@H]1C[C@@H]1[C]SOn1cnc(N)n1: energy change -6 ± 1 kcal/mol   barrier 32 ± 1 kcal/mol
→ CC1([C]SOn2cnc(N)n2)CC1: energy change -5 ± 1 kcal/mol   barrier 34 ± 1 kcal/mol

Start: C[C@@H]1C[C@@](O)(CF)[C@@H]1N
→ CC(C)C(N)C(=O)CF: energy change -12 ± 1 kcal/mol   barrier 79 ± 1 kcal/mol

Start: C=NC(=O)C(C)(C)NN
→ CC1(C)C([O-])=NC[NH+]1N: energy change 10 ± 1 kcal/mol   barrier 22 ± 1 kcal/mol  (ring closure (ring of 5))
→ CC(C)=NN.CN=C=O: energy change -5 ± 1 kcal/mol   barrier 41 ± 1 kcal/mol
→ C#N.CC(C)(C=O)NN: energy change 11 ± 1 kcal/mol   barrier 78 ± 1 kcal/mol  (loss of hydrogen cyanide)